Lowest calculated barriers found (gas phase, electronic energies; reactants and products apart)

reaction, reaction energy, barrier (kcal/mol)
[N-]=[N+]=N.c1ccoc1>>C1=C[C@H]2N=NN[C@H]2O1  -12.2 ± 0.6  27.8 ± 0.6
[N-]=[N+]=N.c1ccoc1>>[N-]=[N+]=NC1CC=CO1  -4.3 ± 0.6  32.4 ± 0.6
[N-]=[N+]=N.c1ccoc1>>C1=C[C@H]2N[C@H]2O1.N#N  -38.2 ± 0.6  37.9 ± 0.7
[N-]=[N+]=N.c1ccoc1>>N=[N+]1[N-][C@H]2C=C[C@@H]1O2  +24.0 ± 0.6  42.2 ± 0.6
[N-]=[N+]=N.c1ccoc1>>[N-]=[N+]=NC1C=CCO1  -1.1 ± 0.6  45.5 ± 0.6
[N-]=[N+]=N.c1ccoc1>>N#N.N=C/C=C\C=O  -52.6 ± 0.6  59.5 ± 2.1
C#CPC(/C=C\S)=C\O>>C#CP/C(=C/C=S)CO  +4.8 ± 0.6  28.0 ± 0.6
C#CPC(/C=C\S)=C\O>>C#C.O=CC(=P)/C=C\S  +20.7 ± 0.6  39.7 ± 0.7
C#CPC(/C=C\S)=C\O>>C#CP[C@H]1[C@@H](O)[C@@H]1C=S  +11.7 ± 0.6  42.5 ± 0.7
COCOC(=O)O>>COCO.O=C=O  -2.6 ± 0.3  43.1 ± 0.3
COCOC(=O)O>>C=O.COC(=O)O  +14.2 ± 0.3  82.7 ± 0.3
COCOC(=O)O>>COC(=O)OCO  -2.6 ± 0.3  85.2 ± 0.4
COCOC(=O)O>>OC1(O)COCO1  +9.8 ± 0.3  87.0 ± 0.3
COCOC(=O)O>>O=C(O)COCO  +2.8 ± 0.3  101.7 ± 0.3
C#CCc1ccco1.O=[O+][O-]>>C#CC[C@]12OC=C[C@H]1OOO2  -47.7 ± 0.9  3.1 ± 0.8
C#CCc1ccco1.O=[O+][O-]>>C#CCC1=C[C@H]2OOO[C@H]2O1  -48.7 ± 0.8  4.0 ± 0.8
C#CCc1ccco1.O=[O+][O-]>>C1=C(Cc2ccco2)OOO1  -63.5 ± 0.9  8.0 ± 0.6
C#CCc1ccco1.O=[O+][O-]>>C#C/C=C1/C=CC(OOO)O1  -41.3 ± 0.6  13.8 ± 1.0
C=[N+](C)[O-].N#Cc1ccc(C=O)cc1>>CN1C[C@H]2C(C=O)=CC=C(C#N)[C@H]2O1  -1.6 ± 1.0  19.3 ± 1.0
C=COC.O=CCF>>COC(C)O/C=C/F  -8.9 ± 0.6  37.2 ± 0.6
C=COC.O=CCF>>COCCC(=O)CF  -26.7 ± 0.6  43.9 ± 0.6
C=COC.O=CCF>>COCCO/C=C/F  -0.9 ± 0.6  51.2 ± 0.6
C=COC.O=CCF>>COC(CF)CC=O  -24.7 ± 0.6  57.0 ± 0.6
C=COC.O=CCF>>C=COC(CF)OC  -11.5 ± 0.6  57.8 ± 0.6